Computed reactions, easiest found (gas phase, electronic energies; products apart; closed-shell steps only)

COC1=NCC(Cl)C1
* COC1=NCC=C1.Cl, activation energy 56.2 ± 0.6 kcal/mol, energy change 14.7 ± 0.6 kcal/mol
* COC1=NC=CC1.Cl, activation energy 58.6 ± 0.6 kcal/mol, energy change 16.6 ± 0.6 kcal/mol
* CN1CC(Cl)CC1=O, activation energy 60.0 ± 0.6 kcal/mol, energy change -18.5 ± 0.6 kcal/mol
* COC1=NC(Cl)CC1, activation energy 65.6 ± 0.6 kcal/mol, energy change -2.5 ± 0.6 kcal/mol
* COC1=NCCC1Cl, activation energy 74.2 ± 0.6 kcal/mol, energy change 1.8 ± 0.6 kcal/mol
* Cl[C@H]1CN[C@]2(CO2)C1, activation energy 76.5 ± 0.6 kcal/mol, energy change 21.8 ± 0.6 kcal/mol
* COC1=CC(Cl)CN1, activation energy 88.7 ± 0.6 kcal/mol, energy change 14.8 ± 0.6 kcal/mol
* C=O.ClC1C[C]NC1, activation energy 96.5 ± 0.6 kcal/mol, energy change 58.2 ± 0.6 kcal/mol
* C=C(/N=C/CCl)OC, activation energy 100.1 ± 0.6 kcal/mol, energy change 25.6 ± 0.6 kcal/mol

C[C@H]1CP2CO[C@H](N2)O1
* CC(O)CP1COC=N1, activation energy 51.6 ± 0.6 kcal/mol, energy change 2.2 ± 0.6 kcal/mol
* C=CCP1COC(O)N1, activation energy 63.5 ± 0.6 kcal/mol, energy change 9.6 ± 0.6 kcal/mol
* C[C@H]1C=PCO[C@H](N)O1, activation energy 66.0 ± 0.7 kcal/mol, energy change 25.4 ± 0.6 kcal/mol
* C[C@H]1CP=CO[C@H](N)O1, activation energy 72.7 ± 0.6 kcal/mol, energy change 24.8 ± 0.6 kcal/mol
* C/C=C/P1COC(O)N1, activation energy 75.7 ± 0.6 kcal/mol, energy change 9.1 ± 0.6 kcal/mol

CBC(=O)OC(C)/N=C\CO
* CBOC(C)/N=C\CO.[C-]#[O+], activation energy 15.1 ± 0.8 kcal/mol, energy change -19.7 ± 0.8 kcal/mol
* C.CBC(=O)O/C=N/C=C/O, activation energy 77.2 ± 0.8 kcal/mol, energy change 23.3 ± 0.8 kcal/mol

O[C@H]1O[C@H]1Cl
* Cl.O=CC=O, activation energy 19.9 ± 0.4 kcal/mol, energy change -2.2 ± 0.3 kcal/mol
* O/C=[O+]\[CH-]Cl, activation energy 61.7 ± 2.0 kcal/mol, energy change 50.6 ± 0.3 kcal/mol

N#C[C@H]1C2=CCC[C@@H]1O2
* N#C/C=C\CCC=C=O, activation energy 17.2 ± 0.6 kcal/mol, energy change -63.4 ± 0.6 kcal/mol
* N#CC=C=CCCC=O, activation energy 21.2 ± 2.1 kcal/mol, energy change -50.6 ± 0.6 kcal/mol
* C=CO/C(C=C)=C/C#N, activation energy 26.5 ± 0.6 kcal/mol, energy change -52.1 ± 0.6 kcal/mol

C=CC(=O)[SiH](N)CO
* C/C=C1/O[Si]1(N)CO, activation energy 46.5 ± 0.6 kcal/mol, energy change -8.0 ± 0.6 kcal/mol
* C=C/C(O)=[Si](\N)CO, activation energy 62.8 ± 0.6 kcal/mol, energy change 27.5 ± 0.6 kcal/mol
* C=C=C(O)[SiH](N)CO, activation energy 70.7 ± 0.6 kcal/mol, energy change 19.0 ± 0.6 kcal/mol

C=C(C)CC(Cl)(Br)CO
* C=C(C)/C=C(\Br)CO.Cl, activation energy 49.5 ± 0.7 kcal/mol, energy change 16.0 ± 0.6 kcal/mol
* Br.C=C(C)C/C(Cl)=C\O, activation energy 50.4 ± 0.7 kcal/mol, energy change 15.7 ± 0.7 kcal/mol
* Br.C=C(C)/C=C(\Cl)CO, activation energy 54.0 ± 0.6 kcal/mol, energy change 16.9 ± 0.6 kcal/mol
* CC1(C)CC(Cl)(Br)CO1, activation energy 54.8 ± 0.6 kcal/mol, energy change -11.8 ± 0.6 kcal/mol
* C=C(C)C/C(Br)=C/O.Cl, activation energy 56.6 ± 0.6 kcal/mol, energy change 11.4 ± 0.6 kcal/mol
* C=C(C)[C@H](Br)[C@@H](Cl)CO, activation energy 59.7 ± 0.6 kcal/mol, energy change -0.7 ± 0.6 kcal/mol
* C=C(C)C/C(Br)=C\O.Cl, activation energy 62.1 ± 0.6 kcal/mol, energy change 14.8 ± 0.6 kcal/mol
* C[C@H]1COC[C@@](Cl)(Br)C1, activation energy 71.2 ± 0.6 kcal/mol, energy change -12.6 ± 0.6 kcal/mol
* C[C@H]1COC[C@](Cl)(Br)C1, activation energy 74.8 ± 0.6 kcal/mol, energy change -12.4 ± 0.6 kcal/mol
* C=C(C)CC(Cl)Br.C=O, activation energy 97.7 ± 0.6 kcal/mol, energy change 21.2 ± 0.6 kcal/mol

C=C(C)OC#CN
* C#CC.NC=C=O, activation energy 44.5 ± 0.5 kcal/mol, energy change 3.4 ± 0.6 kcal/mol
* C=C=C.NC=C=O, activation energy 47.6 ± 0.5 kcal/mol, energy change 4.8 ± 0.6 kcal/mol
* C=C(C)O[C]C=N, activation energy 72.6 ± 0.5 kcal/mol, energy change 17.4 ± 0.5 kcal/mol

C[C@]1(O)NC(O)=C[C@H](O)O1
* CC(=O)O.N=C(O)/C=C/O, activation energy 28.1 ± 0.7 kcal/mol, energy change -1.9 ± 0.7 kcal/mol
* CC(=O)N/C(O)=C\C(O)O, activation energy 39.8 ± 0.7 kcal/mol, energy change -12.0 ± 0.7 kcal/mol
* C[C@]1(O)[NH2+]C([O-])=C[C@H](O)O1, activation energy 41.3 ± 0.7 kcal/mol, energy change 16.9 ± 0.7 kcal/mol
* CC(=O)OC(O)/C=C(\N)O, activation energy 41.6 ± 0.7 kcal/mol, energy change -9.8 ± 0.7 kcal/mol
* C[C@]1(O)NC(=O)C[C@H](O)O1, activation energy 49.7 ± 0.7 kcal/mol, energy change -21.3 ± 0.7 kcal/mol
* CC1(O)NC(=O)C=CO1.O, activation energy 52.4 ± 0.7 kcal/mol, energy change -7.8 ± 0.7 kcal/mol

COC1=C[C@]1(C)[C@@](F)(Cl)OC
* CO[C]/C=C(\C)C(F)(Cl)OC, activation energy 36.5 ± 0.8 kcal/mol, energy change 12.7 ± 0.8 kcal/mol
* C=C(OC)[C@]1(C)CO[C@]1(F)Cl, activation energy 64.3 ± 2.1 kcal/mol, energy change -33.1 ± 0.8 kcal/mol

C=CN(C#CC)COC
* COC[N+]1=CCC(C)=[C-]1, activation energy 41.1 ± 0.6 kcal/mol, energy change 10.2 ± 0.6 kcal/mol
* C=C=[C-]/[N+](=C\C)COC, activation energy 64.3 ± 0.7 kcal/mol, energy change 32.5 ± 0.6 kcal/mol
* CC#CN1COCC1C, activation energy 96.3 ± 0.6 kcal/mol, energy change -16.8 ± 0.6 kcal/mol

CC(C)C(N)(S)C(C)(C)F
* CC(C)C([NH3+])([S-])C(C)(C)F, activation energy 28.5 ± 0.7 kcal/mol, energy change 16.7 ± 0.7 kcal/mol
* C=C(C)C(N)(S)C(C)C.F, activation energy 64.1 ± 0.7 kcal/mol, energy change 17.6 ± 0.7 kcal/mol
* CC(C)C(N)=S.CC(C)F, activation energy 75.1 ± 0.8 kcal/mol, energy change 1.5 ± 0.7 kcal/mol
* CC(C)(F)C(N)=S.CCC, activation energy 77.8 ± 0.8 kcal/mol, energy change -1.0 ± 0.7 kcal/mol
* CC(C)=C(S)C(C)(C)F.N, activation energy 87.9 ± 0.7 kcal/mol, energy change 14.8 ± 0.7 kcal/mol